Easiest reactions found, calculated (electronic energies, gas phase; reactants and products apart; machine-learned potential)

Start: CC(=O)/C=C(\O)c1cccs1
1. C/C(O)=C/C(=O)c1cccs1; Ea = 2.5 ± 0.8 kcal/mol   ΔE -1.5 ± 0.8 kcal/mol  ([1,5] hydrogen shift)

---

Start: COC(=O)CC(=O)/C=C/O
1. COC(=O)CC(=O)CC=O; Ea = 49.3 ± 0.4 kcal/mol   ΔE -3.4 ± 0.4 kcal/mol
2. COC(=O)/C=C(O)/C=C/O; Ea = 65.2 ± 0.4 kcal/mol   ΔE -3.1 ± 0.4 kcal/mol
3. COC1=CC(=O)CC(O)O1; Ea = 72.8 ± 0.4 kcal/mol   ΔE 5.1 ± 0.4 kcal/mol
4. C=C(O)OC.O=C=C=CO; Ea = 74.2 ± 0.4 kcal/mol   ΔE 59.4 ± 0.4 kcal/mol
5. COC(=O)[C@H]1C(=O)[C@H]1CO; Ea = 78.0 ± 2.0 kcal/mol   ΔE 31.0 ± 0.4 kcal/mol

---

Start: N#C/C=C/Cl.O=C=C=NO
1. N#C[C@H]1/C(=N\O)C(=O)[C@@H]1Cl; Ea = 21.6 ± 2.1 kcal/mol   ΔE -42.2 ± 0.7 kcal/mol  ([2+2] cycloaddition)
2. ON=C=C1N=C=CC(Cl)O1; Ea = 48.5 ± 0.7 kcal/mol   ΔE 33.2 ± 0.7 kcal/mol  ([4+2] cycloaddition)